Lowest calculated barriers found (gas phase, no zero-point energy; products apart; closed-shell steps only; machine-learned potential)

# C[C@@H]1C[C@@H]([C@H](C)O)CN1

| product | barrier (kJ/mol) | reaction energy (kJ/mol) | kind |
|---|---|---|---|
| C.C[C@@H]1C[C@@H](C=O)CN1 | 371 ± 3 | 48 ± 3 | loss of methane |
| C/C=N/C[C@@H](C)[C@H](C)O | 430 ± 3 | 21 ± 3 |  |
| C=N[C@H](C)CC[C@H](C)O | 446 ± 3 | 54 ± 3 |  |

# CB1CCC2ON=C12

| product | barrier (kJ/mol) | reaction energy (kJ/mol) | kind |
|---|---|---|---|
| CB1CCC=C1N=O | 88 ± 3 | -59 ± 2 | ring opening |
| CB(C#N)CCC=O | 122 ± 9 | -275 ± 2 |  |
| CB1CCC(C#N)O1 | 141 ± 2 | -407 ± 2 |  |

# O/N=C(/Br)COC(F)(F)F

| product | barrier (kJ/mol) | reaction energy (kJ/mol) | kind |
|---|---|---|---|
| C=C(Br)N=O.OC(F)(F)F | 209 ± 3 | 97 ± 3 |  |
| [O-]/[NH+]=C(/Br)COC(F)(F)F | 244 ± 3 | 46 ± 3 | [1,2] hydrogen shift |
| [OH2+][N-]/C(Br)=C/OC(F)(F)F | 270 ± 3 | 267 ± 3 | [1,4] hydrogen shift |
| O=NC(Br)COC(F)(F)F | 325 ± 3 | 62 ± 3 | [1,3] hydrogen shift |
| N#CBr.OCOC(F)(F)F | 394 ± 3 | -73 ± 3 |  |